Calculated relative energies of isomers, kcal/mol (gas phase, electronic energies; best shapes found)

| isomer | energy |
|---|---|
| N=C1C=CC1(O)N=C=O | 0.0 |
| N#COC(C#N)/C=C/O | 10.8 ± 0.6 |
| N#COC1CC(=O)C1=N | 18.4 ± 0.6 |
| N#COC1C=C(O)C1=N | 21.1 ± 0.6 |
| N=C1N=C2C(O)=CC2O1 | 24.4 ± 0.6 |
| N#CO/C=C/C(O)=C=N | 35.3 ± 0.6 |
| O=C=NNC1=C(O)C=C1 | 73.7 ± 0.6 |

---

| isomer | energy |
|---|---|
| CCC(C=O)C(C)C | 0.0 |
| CO/C(C)=C/C(C)C | 14.4 ± 0.3 |
| CO/C=C/CC(C)C | 17.6 ± 0.3 |
| CO/C=C(/C)C(C)C | 17.8 ± 0.3 |
| COCCC=C(C)C | 19.4 ± 0.3 |
| COC/C=C/C(C)C | 21.3 ± 0.3 |
| CO[C@H]1C[C@@H]1C(C)C | 26.9 ± 0.3 |

---

| isomer | energy |
|---|---|
| COC(=S)C1(F)CC1 | 0.0 |
| COC1(F)CCC1=S | 2.4 ± 0.6 |
| COC1(C(F)=S)CC1 | 8.0 ± 0.6 |
| COC1=CCC1(F)S | 10.6 ± 0.6 |
| CO[C@]12CC[C@@]1(F)S2 | 14.0 ± 0.6 |
| COC1(S)CC=C1F | 16.0 ± 0.6 |

---

| isomer | energy |
|---|---|
| O/C=C\[S-] | 0.0 |
| [O-]/C=C\S | 13.1 ± 0.3 |
| O/[C-]=C\S | 52.1 ± 0.3 |

---

| isomer | energy |
|---|---|
| C=CCC(O)([SiH3])C=S | 0.0 |
| O=C([SiH3])CSC1CC1 | 1.1 ± 0.6 |
| O/C([SiH3])=C/SC1CC1 | 7.1 ± 0.6 |

---

| isomer | energy |
|---|---|
| CCC(O[SiH2]C)c1ncco1 | 0.0 |
| C/C=C(\O[SiH2]C)C1=NCCO1 | 7.4 ± 0.8 |
| CC/C(O[SiH2]C)=C1\N=CCO1 | 15.4 ± 0.8 |
| CCC(=C=NCC=O)O[SiH2]C | 40.0 ± 0.8 |
| CC/C(O[SiH2]C)=C1\[N-]C=C[OH+]1 | 78.2 ± 0.8 |

---

| isomer | energy |
|---|---|
| C#C[C@](C)(Cl)[C@@H]1CCNS1 | 0.0 |
| C#C[C@H](CCl)[C@@H]1CCNS1 | 1.5 ± 0.7 |
| Cl/C=C1\C[C@@H]1[C@@H]1CCNS1 | 6.1 ± 0.7 |
| C#C/C(=C\CCNS)CCl | 17.8 ± 0.7 |

---

| isomer | energy |
|---|---|
| C/N=C(\C#N)C(O)S | 0.0 |
| CNC(S)(C#N)C=O | 1.5 ± 0.6 |
| CNC(O)(C#N)C=S | 6.8 ± 0.6 |
| CN[C@]1(C#N)O[C@@H]1S | 18.0 ± 0.6 |
| C[NH2+][C-](C#N)OC=S | 44.0 ± 0.6 |

---

| isomer | energy |
|---|---|
| CN1[C@@H](N)[C@H]1OC=O | 0.0 |
| CN([O-])C(=[NH2+])CC=O | 20.7 ± 0.6 |
| CN1OCC(=O)C1N | 21.0 ± 0.6 |
| CN1O[C@H]2O[C@H]2[C@@H]1N | 39.0 ± 0.6 |
| CNO[C@H]1O[C@H]1C=N | 50.9 ± 0.6 |

---

| isomer | energy |
|---|---|
| CCNCC(CC)/C(C)=N\C | 0.0 |
| CCNCCCC/C(C)=N/C | 0.2 ± 0.8 |
| CCNC[C@H]1CC[C@]1(C)NC | 10.0 ± 0.8 |